Computed reactions and their energies (gas phase, no zero-point energy; reactants and products apart; closed-shell steps only; ±0.7 kcal/mol)

C[C@H]1C[C@@H](O)O1.OC/C(Br)=C/Br

| product | reaction energy (kcal/mol) |
|---|---|
| C[C@H]1C[C@@H](O[C@](Br)(CO)CBr)O1 | -19.5 |

CCOC1(O)OC(=O)N1C

| product | reaction energy (kcal/mol) |
|---|---|
| CCO/C(O)=N\C.O=C=O | -10.7 |
| CCO/C(O)=N/C.O=C=O | -12.1 |
| CCOC(=O)O.CN=C=O | -6.8 |
| CCO.CN1C(=O)OC1=O | 7.3 |

C#CC1(Cl)CSSC1=C(C)C

| product | reaction energy (kcal/mol) |
|---|---|
| C#CC1=C(C(=C)C)SSC1.Cl | 10.6 |
| CC(C)=C1SSCC1=C=CCl | -5.6 |
| C#CC(Cl)(C=S)C(S)=C(C)C | 28.4 |
| C#CC(Cl)(CS)C(=S)C(=C)C | 22.4 |

CCC(CC)(SC)C(F)P

| product | reaction energy (kcal/mol) |
|---|---|
| CCC(C=P)(CC)SC.F | 8.8 |
| CCC(C=[PH2]F)(CC)SC | 0.2 |
| CCC(CC)=C(F)P.CS | 20.2 |
| CCC(S)(CC)C(F)PC | -5.3 |
| CCC(CC)SC.FC=P | 24.1 |

C=NN1COC(C)(F)C1

| product | reaction energy (kcal/mol) |
|---|---|
| C=NN1C=C(C)OC1.F | 20.1 |
| C#N.CC1(F)CNCO1 | -14.1 |
| C=NN(CO)CC(=C)F | 19.5 |
| C=NN(/C=C(\C)F)CO | 15.8 |
| C=NN(/C=C(/C)F)CO | 16.1 |

CN=C1CCC(C)(NC)CC1

| product | reaction energy (kcal/mol) |
|---|---|
| C=NC(=C)CCC(C)(C)NC | 21.7 |
| CC/C(CC/C(C)=N/C)=N\C | 11.8 |